Hydrogen shift, calculated barrier (electronic energies, gas phase; closed-shell steps only)

(barrier; kcal/mol)
C=C1CONCP1>>C=C1[CH-]O[NH2+]CP1  64.0 ± 0.5
NC1CCOB1P>>NC1CC=[O+][BH-]1P  64.1 ± 0.5
C=C1CONCP1>>C=C1CO[NH2+]C[P-]1  47.3 ± 0.5
FC1SNCC1=S>>F[C@@H]1[S+]=NC[C@@H]1[S-]  69.0 ± 2.1
C[C@@]1(CCl)ON[C@@H]1S>>CC1(CCl)[OH+]N[C-]1S  87.0 ± 0.6
CS[C@@H]1CNC[C@@H]1Cl>>CSC1C[NH2+]C[C-]1Cl  71.2 ± 0.6